Calculated reactions, lowest barriers found (gas phase, no zero-point energy; reactants and products apart; closed-shell steps only)

Reactant: CCC/C(=N/CC)OC
Product: CC/C=C(\NCC)OC
Barrier: 65.2 ± 0.6 kcal/mol
Reaction energy: 8.0 ± 0.6 kcal/mol

Reactant: CCC/C(=N/CC)OC
Product: C.C/C=N/C(=O)CCC
Barrier: 67.2 ± 0.6 kcal/mol
Reaction energy: -5.7 ± 0.6 kcal/mol

Reactant: CCC/C(=N/CC)OC
Product: C.C/C=N\C(=O)CCC
Barrier: 68.7 ± 0.7 kcal/mol
Reaction energy: -4.3 ± 0.6 kcal/mol

Reactant: CCC/C(=N/CC)OC
Product: CCC=C=NCC.CO
Barrier: 70.1 ± 0.7 kcal/mol
Reaction energy: 32.4 ± 0.6 kcal/mol

Reactant: CCC/C(=N/CC)OC
Product: C=C.CCCC(=N)OC
Barrier: 74.0 ± 0.6 kcal/mol
Reaction energy: 14.8 ± 0.6 kcal/mol

Reactant: CCC/C(=N/CC)OC
Product: C=O.CCC/C=N/CC
Barrier: 80.0 ± 0.6 kcal/mol
Reaction energy: 19.1 ± 0.6 kcal/mol


Reactant: C[C@]1(C=N)CCCC[C@@]1(F)P
Product: CC1(C=N)CCCCC1=P.F
Barrier: 49.5 ± 0.8 kcal/mol
Reaction energy: 9.6 ± 0.8 kcal/mol


Reactant: COC/N=C(/COc1ccccc1)OC
Product: COCN/C(=C/Oc1ccccc1)OC
Barrier: 61.9 ± 1.1 kcal/mol
Reaction energy: 6.4 ± 1.1 kcal/mol


Reactant: C#CC/C(=N/Cc1ccccc1)OC
Product: C#CC/C=N/Cc1ccccc1.C=O
Barrier: 85.0 ± 1.0 kcal/mol
Reaction energy: 18.9 ± 1.0 kcal/mol


Reactant: C=C(F)C(=C)Br.C=CC(=O)S
Product: O=C(S)C1CCC(F)=C(Br)C1
Barrier: 17.0 ± 0.8 kcal/mol
Reaction energy: -45.1 ± 0.8 kcal/mol

Reactant: C=C(F)C(=C)Br.C=CC(=O)S
Product: C=CC(=S)OC(C)(F)C(=C)Br
Barrier: 27.8 ± 0.8 kcal/mol
Reaction energy: -13.5 ± 0.8 kcal/mol

Reactant: C=C(F)C(=C)Br.C=CC(=O)S
Product: C=CC(=S)OC(C)(Br)C(=C)F
Barrier: 31.4 ± 0.8 kcal/mol
Reaction energy: -7.7 ± 0.8 kcal/mol

Reactant: C=C(F)C(=C)Br.C=CC(=O)S
Product: C=C(F)C1(Br)CC=C(S)OC1
Barrier: 31.4 ± 0.8 kcal/mol
Reaction energy: -18.6 ± 0.8 kcal/mol

Reactant: C=C(F)C(=C)Br.C=CC(=O)S
Product: C=C(Br)C1(F)CC=C(S)OC1
Barrier: 31.8 ± 0.8 kcal/mol
Reaction energy: -18.9 ± 0.8 kcal/mol

Reactant: C=C(F)C(=C)Br.C=CC(=O)S
Product: C=CC(=S)OCC(F)C(=C)Br
Barrier: 39.3 ± 0.8 kcal/mol
Reaction energy: -9.7 ± 0.8 kcal/mol


Reactant: COC(=O)C/C(=N/CC1CC1)OC
Product: COC(=O)/C=C(\NCC1CC1)OC
Barrier: 61.0 ± 0.9 kcal/mol
Reaction energy: -7.2 ± 0.9 kcal/mol


Reactant: CO/C(C)=N\CCCl
Product: C=C/N=C(/C)OC.Cl
Barrier: 59.0 ± 0.6 kcal/mol
Reaction energy: 15.7 ± 0.6 kcal/mol

Reactant: CO/C(C)=N\CCCl
Product: C=C(NCCCl)OC
Barrier: 63.3 ± 0.6 kcal/mol
Reaction energy: 6.2 ± 0.6 kcal/mol

Reactant: CO/C(C)=N\CCCl
Product: C.CC(=O)/N=C/CCl
Barrier: 67.5 ± 0.6 kcal/mol
Reaction energy: -1.6 ± 0.6 kcal/mol

Reactant: CO/C(C)=N\CCCl
Product: C.CC(=O)/N=C\CCl
Barrier: 68.2 ± 0.6 kcal/mol
Reaction energy: -0.2 ± 0.6 kcal/mol

Reactant: CO/C(C)=N\CCCl
Product: C=C=NCCCl.CO
Barrier: 72.6 ± 0.6 kcal/mol
Reaction energy: 33.8 ± 0.6 kcal/mol

Reactant: CO/C(C)=N\CCCl
Product: C/C=N/CCCl.C=O
Barrier: 80.6 ± 0.6 kcal/mol
Reaction energy: 18.8 ± 0.6 kcal/mol


Reactant: COC(S)(CS)C(C)=C(C)C
Product: CO[C@]1(CS)SC(C)(C)[C@@H]1C
Barrier: 57.5 ± 2.1 kcal/mol
Reaction energy: -14.3 ± 0.8 kcal/mol